[1,3] hydrogen shift, calculated barrier and reaction energy (gas phase, no zero-point energy; closed-shell steps only; from a machine-learned potential, ±2 kJ/mol)

barrier, reaction energy in kJ/mol
NC(O)=C=CC(=O)F | NC(=O)/C=C/C(=O)F | 116 | -164
NCCC(=O)/N=C/Cl | NC/C=C(O)\N=C\Cl | 307 | 68
CC(C)C(Cl)C(=O)O | CC(C)C(Cl)=C(O)O | 312 | 89
CC/C(P)=C\N(S)CC | CCC(=P)CN(S)CC | 220 | 1
C=C[C@](S)(CN)[C@@H](S)NC | C=C[C@](S)(CN)[C@@H]([S-])[NH2+]C | 118 | 50
C/C=C(\N)CCSC(C)N | CCC(=N)CCSC(C)N | 298 | -2
CC/N=C(/C)B(C)C | C=C(NCC)B(C)C | 252 | -3
C=C[C@H](N)[C@@H](C)N | C=CC([NH3+])[C-](C)N | 301 | 287
COC(=O)C(O)C(=O)CO | COC(=O)/C(O)=C(\O)CO | 276 | 5
CC(=O)CSC(C)(Cl)CNO | C=C(O)CSC(C)(Cl)CNO | 305 | 58
O=C(CO)C(O)S | OC/C(O)=C(\O)S | 308 | 43
C[C@](N)(CCl)[C@@H](O)Cl | [CH2-][C@]([NH3+])(CCl)[C@@H](O)Cl | 297 | 269
CC(C)(C)C(O)C(=O)CO | CC(C)(C)/C(O)=C(\O)CO | 311 | 58
CC/C=C(\S)NCS | CC/C=C(\S)[NH2+]C[S-] | 156 | 119
O=C(S)C(F)=C=S | OC(=S)C(F)=C=S | 128 | 3